Computed reactions and their energies (gas phase, no zero-point energy; reactants and products apart; closed-shell steps only; ±0.03 eV)

**CONCC#N.N#CC(Br)OCl**
* CONCC(=N)N=C=C(Br)OCl, reaction energy 0.79 eV
* CONC=C=NC(=N)C(Br)OCl, reaction energy 0.67 eV

---

**N=CCO[C-]1C2O[S+]12**
* N=CCOC(=S)C=O, reaction energy -1.82 eV
* C=CNC1OSC1=O, reaction energy -1.42 eV
* SO/C=C1\N=CCO1, reaction energy -0.87 eV

---

**CC1=CNOC1.CSC(=N)Br**
* CS[C@](N)(Br)[C@]1(C)C=NOC1, reaction energy -1.26 eV
* CS[C@H](Br)N[C@]1(C)C=NOC1, reaction energy -1.04 eV
* Br.CSC(=N)C1(C)C=NOC1, reaction energy -0.79 eV

---

**C/C(=C\N)COC(C)S**
* C/C(=C\N)CO.CC=S, reaction energy 0.73 eV
* C[C@H]1OC[C@H](C)[C@@H](N)S1, reaction energy -0.74 eV
* C=C(C)CN.CC(=O)S, reaction energy 0.01 eV
* C=C(C)C(N)S.CC=O, reaction energy 0.42 eV
* C/C(=C\N)CS.CC=O, reaction energy 0.27 eV
* C/C(=C\N)CO.C=CS, reaction energy 0.84 eV
* C[C@@H](C=N)CO[C@H](C)S, reaction energy -0.02 eV

---

**N#C[C@H]1N(O)C[C@]1(N)O**
* N.N#CC1C(=O)CN1O, reaction energy 0.66 eV
* N=C=CC(N)(O)CN=O, reaction energy 1.12 eV
* N=C=CN(O)CC(=N)O, reaction energy 0.68 eV
* CN(O)C(C#N)C(N)=O, reaction energy -0.92 eV
* C[C@](N)(O)[C@@H](C#N)N=O, reaction energy 0.05 eV

---

**C/C=C/NBO.CC1C=NN1**
* CC[C@H](NBO)[C@H]1N=N[C@H]1C, reaction energy -0.98 eV